Addition, calculated barrier and reaction energy (gas phase, no zero-point energy; relative to separate molecules; closed-shell steps only)

barrier, reaction energy in kcal/mol
C=CO.CC(=O)CC[Si](C)(C)Cl | CC(O)(CC=O)CC[Si](C)(C)Cl | 18 ± 1 | -20 ± 1
C[C@@H]1O[C@H]1OP.O=C1C=CC1 | C[C@@H]1O[C@H]1OP[C@@H]1CCC1=O | 24 ± 1 | -31 ± 1
C=CCC(Cl)Cl.C=CSC(=N)O | C=CSC(=O)NC(C)CC(Cl)Cl | 29 ± 1 | -37 ± 1
C=C(NC)ON.C=NNPNC | C=NNP(NC)C(C)(NC)ON | 32 ± 1 | -22 ± 1
C=C(C)N(C)P.ONC(O)CF | CN(P)C(C)(C)ONC(O)CF | 35 ± 1 | -17 ± 1
C#CC[Si](C)(C)Cl.O=CO | C[Si](C)(Cl)C=C=CC(O)O | 36 ± 1 | -3 ± 1
C=CONCF.C=NC1=C(C)C1 | C=N[C@@]1([C@H](C)ONCF)C=C1C | 42 ± 1 | -28 ± 1
C[Si](C)(Cl)Cc1ccco1.S | C[Si](C)(Cl)CC1=CCC(S)O1 | 47 ± 1 | -6 ± 1
C#N.CS(=O)C[Si](C)(C)Cl | [CH2-][S+](C[Si](C)(C)Cl)OC=N | 55 ± 1 | 16 ± 1
CC(=O)/C=C/CCl.[CH2-][S+](C)C | C/C(=C/CCCl)O[CH-][S+](C)C | 56 ± 2 | 1 ± 1
C[Si](C)(Cl)Cc1ccc(C(F)(F)F)cc1.S | C[Si](C)(Cl)CC1=CC=C(C(F)(F)F)CC1S | 60 ± 2 | 9 ± 1
C[Si](C)(Cl)COc1ccccc1.F | C[Si](C)(Cl)COC1=CC=CCC1F | 63 ± 1 | 19 ± 1
C[Si](C)(Cl)Cc1ccc(Cl)cc1.F | C[Si](C)(Cl)CC1=CC=C(Cl)C(F)C1 | 63 ± 1 | 20 ± 1
C=C/C=C/OC.C[Si](C)(Cl)CCCl | COC/C=C\CC(CCl)[Si](C)(C)Cl | 63 ± 2 | -14 ± 1
C=CO.C[Si](C)(Cl)CC1CC1 | C[C@@H](O)C[Si@](C)(Cl)CC1CC1 | 86 ± 1 | -21 ± 1